Calculated reactions, lowest barriers found (gas phase, electronic energies; machine-learned potential, ±1.1 kcal/mol)

{"reactant": "CC(C)(O)C(C)([OH2+])c1ccc(C#N)cc1", "reactions_kcal_mol": [{"product": "CC(C)(O)C(C)(O)C1=C[CH+]C(C#N)=CC1", "barrier": 30.1, "reaction_energy": 19.6, "type": "[1,4] hydrogen shift"}]}